Computed reactions and their energies (gas phase, electronic energies; relative to separate molecules; products apart, ions in contact; closed-shell steps only; from a machine-learned potential)

NC=C=O.P

| product | reaction energy (kcal/mol) | kind |
|---|---|---|
| [NH2+]=CC([O-])=[PH3] | +7.6 ± 0.4 | addition |
| NC(P)C=O | -27.1 ± 0.4 | addition |

C=CN(C)C.O=P(O)(O)O

| product | reaction energy (kcal/mol) | kind |
|---|---|---|
| CC=[N+](C)C.O=P([O-])(O)O | -10.4 ± 0.7 | hydrogen transfer between molecules |
| CN(C)CCOP(=O)(O)O | -8.3 ± 0.7 | addition |
| C/N=C/CP(O)(O)(O)OC | +32.4 ± 0.7 |  |

ClC1=NSCC1.O=C1CP1Br

| product | reaction energy (kcal/mol) | kind |
|---|---|---|
| ClC1(OC2=CP2Br)CCSN1 | -4.4 ± 0.8 | addition |
| OC1(N2SCC=C2Cl)CP1Br | -12.2 ± 0.8 | addition |

C=P.NCC=C=O

| product | reaction energy (kcal/mol) | kind |
|---|---|---|
| [O-]C1=CC[NH2+]PC1 | -9.9 ± 0.5 | [4+2] cycloaddition |
| N/C=C/C(=O)CP | -40.9 ± 0.5 | addition |
| C=PC(C=O)CN | -27.4 ± 0.5 | addition |
| CPOC#CCN | -4.1 ± 0.5 | addition |
| C=PC(=O)CCN | -29.8 ± 0.5 | addition |

O=C=C[SiH3].c1c[nH]cn1

| product | reaction energy (kcal/mol) | kind |
|---|---|---|
| O=C1[C@@H]2C=N[C@@H](N2)[C@@H]1[SiH3] | +1.9 ± 0.6 | [4+2] cycloaddition |
| O=C(C[SiH3])C1C=NC=N1 | -4.1 ± 0.6 | addition |
| O=C(C[SiH3])n1ccnc1 | -24.7 ± 0.6 | addition |
| C=C([O-])[SiH2]n1cc[nH+]c1 | +1.5 ± 0.7 |  |
| O=C(C=[SiH2])C1CNC=N1 | +16.0 ± 0.6 | addition |
| O=C=C[SiH2]C1CNC=N1 | -7.8 ± 0.6 | addition |

CC[C@@H]1C[C@@]1(F)[C@H](C)CO

| product | reaction energy (kcal/mol) | kind |
|---|---|---|
| CC/C(C)=C(\F)C(C)CO | -8.6 ± 0.7 |  |
| C=O.CC[C@@H]1C[C@@]1(F)CC | +18.8 ± 0.7 | loss of formaldehyde |

C=CCC(C)[OH2+]

| product | reaction energy (kcal/mol) | kind |
|---|---|---|
| C.C=CCC=[OH+] | +15.5 ± 0.2 | loss of methane |

C1=CCC=C1.O=C=Cc1ccc(Cl)cc1

| product | reaction energy (kcal/mol) | kind |
|---|---|---|
| O=C1[C@@H]2C=C[C@@H](C2)[C@@H]1c1ccc(Cl)cc1 | -30.5 ± 1.1 | [4+2] cycloaddition |
| O=C=CC1=CC=C(Cl)[C@@H]2[C@H]1[C@@H]1C=C[C@H]2C1 | -0.6 ± 1.1 | [4+2] cycloaddition |
| O=C=C[C@]12C=C[C@](Cl)(C=C1)[C@@H]1C=CC[C@@H]12 | +5.0 ± 1.1 | [4+2] cycloaddition |
| O=C=C=C1C=CC(Cl)=C[C@@H]1[C@H]1C=CCC1 | +21.1 ± 1.1 | addition |
| O=C=CC1=CC(C2C=CC=C2)C(Cl)=CC1 | +7.5 ± 1.1 | addition |

CO/C=C/N(C)C.O=[O+][O-]

| product | reaction energy (kcal/mol) | kind |
|---|---|---|
| C=[N+](C)/C=C/OC.[O-]OO | +6.5 ± 2.2 | hydrogen transfer between molecules |

O=C=Cc1ccncc1.Oc1ccccc1

| product | reaction energy (kcal/mol) | kind |
|---|---|---|
| O=C1[C@@H]2C=C[C@@H](C(O)=C2)[C@H]1c1ccncc1 | -1.2 ± 1.1 | [4+2] cycloaddition |
| O=C=C[C@@]1([C@@H]2C=CC=CC2=O)C=CN=CC1 | +32.0 ± 1.1 | addition |

C/C=C/N(C)C.CN(C)C

| product | reaction energy (kcal/mol) | kind |
|---|---|---|
| CC([CH-][NH+](C)C)CN(C)C | +34.3 ± 0.7 | addition |
| CC(CN(C)C)CN(C)C | -18.0 ± 0.7 | addition |

OC[SiH]1CC1.Oc1ccno1

| product | reaction energy (kcal/mol) | kind |
|---|---|---|
| OC[Si]1(N2C=CC(O)O2)CC1 | -12.0 ± 0.8 | addition |
| OC[SiH](O)CCc1ccno1 | -76.0 ± 0.8 |  |